Computed reactions, easiest found (gas phase, no zero-point energy; relative to the pair in contact; products in contact)

reactant: NCC1CS1.[NH4+]
product: N.[NH3+]CC1CS1
barrier: 0.9 ± 0.4 kcal/mol
reaction energy: -1.5 ± 0.4 kcal/mol

reactant: NCC1CS1.[NH4+]
product: NCC([NH3+])CS
barrier: 53.6 ± 0.4 kcal/mol
reaction energy: -4.5 ± 0.4 kcal/mol

---

reactant: [NH4+].c1coc(C2CS2)c1
product: C1=CC(C2CS2)=[O+]C1.N
barrier: 12.6 ± 0.6 kcal/mol
reaction energy: 3.7 ± 0.6 kcal/mol

reactant: [NH4+].c1coc(C2CS2)c1
product: C/[S+]=C/c1ccco1.N
barrier: 40.1 ± 0.6 kcal/mol
reaction energy: -6.9 ± 0.6 kcal/mol

reactant: [NH4+].c1coc(C2CS2)c1
product: C/[S+]=C\c1ccco1.N
barrier: 46.0 ± 2.1 kcal/mol
reaction energy: -4.1 ± 0.6 kcal/mol